Addition, calculated barrier and reaction energy (gas phase, electronic energies; relative to separate molecules; closed-shell steps only; machine-learned potential, ±0.8 kcal/mol)

(barrier, reaction energy; kcal/mol)
C=C(O)C[SiH3].ClC1(Br)C=CC1 → C[C@@](O)(C[SiH3])[C@H]1C=C[C@]1(Cl)Br: 42, -23
CC(C)=C=C=O.CC/C(O)=N\C → C=NC(O)(CC)C(O)=C=C(C)C: 44, -5
C1=C[C@@H]2N[C@@H]2S1.C=C1NC1C#N → C=C1NC1=C=N[C@H]1C[C@@H]2N[C@@H]2S1: 50, +20
Cl/C=C/C1CN1.O/C=C/NS → O[C@@H](/C=N\S)[C@H](CCl)[C@@H]1CN1: 32, -30
O=C1OC[SiH2]1.O=CC=C=S → O=C1OC[SiH]1O/C=C\C=S: 14, -46
C=C1[C@@H](C)[C@@H]1O.NC(S)C=S → C[C@H]1C(O)=C1CSC[C@H](N)S: 26, -15
NC/C=C\ON.[SiH3]CC1=CN1 → NCC[C@@H](ON)[C@@]1(C[SiH3])C=N1: 17, -55
C/C=C(/N)NC.N#CC(N)=S → C=C[C@@](N)(NC)[C@](N)(S)C#N: 29, -2
C/C(C=S)=C/O.CN(CCl)CCl → C/C(=C/O)[C@@H](S)[C@H](Cl)N(C)CCl: 72, -9
C=CC(F)N=C.CC1N=C1C=O → C=N[C@@H](F)CCC[C@@H]1N=C1C=O: 86, -26
C=C1CC1S.O=C1ONCS1 → O[C@@]1(CC2=C[C@@H]2S)ONCS1: 51, +7
C=CN1OC1O.CC(=S)C(S)Cl → C=C(S[C@@H](C)N1O[C@@H]1O)[C@H](S)Cl: 26, -19